[R]CC=O with isoprene ([4+2] cycloaddition): calculated barriers against R (gas phase, electronic energies; relative to separate molecules; lowest routes found; from a machine-learned potential)

R = dimethylphosphino: C=CC(=C)C.CP(C)CC=O → CC1=CCOC(CP(C)C)C1

barrier, reaction energy (kcal/mol)
methoxycarbonyl: 23.2 ± 0.5, -27.6 ± 0.5
methoxy: 24.6 ± 0.4, -27.0 ± 0.4
methoxymethyl: 26.3 ± 0.5, -24.2 ± 0.4
H: 27.0 ± 0.3, -25.0 ± 0.3
dimethylphosphino: 29.6 ± 0.8, -23.0 ± 0.8